Calculated reactions (gas phase, no zero-point energy; relative to separate molecules; closed-shell steps only)

reaction, barrier (eV)
C=C=C(F)C=N.CSN=C=C=S>>C=C(SC#C/N=[S+]/C)/C(F)=C\[NH-],0.30 ± 0.09
C=C=C(F)C=N.CSN=C=C=S>>C=C1/C(=N\SC)[C]SC1(F)C=N,0.48 ± 0.10
C=C=C(F)C=N.CSN=C=C=S>>C=C(C(=S)[C]/N=[S+]/C)/C(F)=C\[NH-],0.69 ± 0.09
CNC(=C=NC=C=O)CCO>>CNC1=C(NC=C=O)OCC1,2.27 ± 0.03
CNC(=C=NC=C=O)CCO>>CN/C(=C\CO)C1=NC1C=O,3.08 ± 0.03
CCCC(C)(CCS)PS>>CC/C=C(\C)CCS.PS,2.57 ± 0.03
CCCC(C)(CCS)PS>>CCCC(C)CCS.P=S,2.85 ± 0.03
CCCC(C)(CCS)PS>>C=CC(C)(CCC)PS.S,3.25 ± 0.03
CCCC(C)(CCS)PS>>CCCC(C)(CC)P(S)S,3.42 ± 0.09
CCCC(C)(CCS)PS>>C/C(CCS)=P\S.CCC,3.61 ± 0.03
CCCC(C)(CCS)PS>>CCC/C(C)=P/S.CCS,3.63 ± 0.03
CCCC(C)(CCS)PS>>C=S.CCCC(C)(C)PS,3.82 ± 0.03
CCCC(C)(CCS)PS>>C.CCC/C(CCS)=P/S,3.90 ± 0.09